Computed reactions and their energies (gas phase, electronic energies; products apart; machine-learned potential, ±0.02 eV)

CC(C)[CH:1]1C(Cl)=N[CH2:2]1 → CC(C)/[CH:1]=C(\Cl)N=[CH2:2] (ring opening): broken C1–C2; ΔE -0.10 eV

CC(C)[CH:1]1C(Cl)=N[CH2:2]1 → CC(C)/[CH:1]=C(/Cl)N=[CH2:2] (ring opening): broken C1–C2; ΔE -0.09 eV

C[CH:2]([CH3:1])[CH:3]1C[N:4]=C1Cl → C[CH:2]=[CH2:1].ClC1=[CH:3]C[NH:4]1 (loss of propene): broken C1–H5, C2–C3; formed N4–H5; ΔE 1.65 eV

CC(C)[CH:1]1C[N:2]=[C:3]1Cl → CC(C)[C@@:1]12C[N:2]1[C@H:3]2Cl (rearrangement): broken C1–H4; formed C1–N2, C3–H4; ΔE 0.99 eV